Calculated start, saddle point and product (electronic energies, gas phase; ±0.6 kcal/mol)

CC[C@@]12CC[C@@H]1OC2 → CCC1(CO)C=CC1

Start (Å)
C -1.108 0.194 -2.143
C -1.338 0.192 -0.636
C -0.076 -0.133 0.116
C 1.068 0.908 0.157
C 1.183 0.727 1.698
C 0.045 -0.305 1.654
O 0.527 -1.654 1.511
C 0.435 -1.580 0.070
H -0.359 0.937 -2.420
H -2.023 0.420 -2.686
H -0.749 -0.780 -2.481
H -2.106 -0.541 -0.377
H -1.711 1.168 -0.316
H 0.734 1.905 -0.127
H 1.953 0.656 -0.427
H 0.943 1.628 2.259
H 2.117 0.310 2.064
H -0.774 -0.230 2.367
H -0.291 -2.302 -0.311
H 1.401 -1.740 -0.412

Saddle point (Å), 62.7 kcal/mol above the start
C -0.954 0.110 -2.185
C -1.315 0.155 -0.705
C -0.101 -0.075 0.162
C 0.980 1.055 0.212
C 0.986 0.849 1.737
C -0.177 0.032 1.679
O 0.964 -1.615 1.492
C 0.512 -1.483 0.152
H -0.204 0.865 -2.423
H -1.825 0.292 -2.810
H -0.545 -0.864 -2.455
H -2.066 -0.607 -0.481
H -1.761 1.123 -0.461
H 0.581 2.017 -0.108
H 1.910 0.854 -0.317
H 1.302 1.515 2.526
H 1.495 -0.335 1.765
H -0.932 -0.258 2.396
H -0.293 -2.199 -0.042
H 1.312 -1.655 -0.574

Product (Å), -5.4 kcal/mol from the start
C -0.879 0.111 -2.156
C -1.230 0.202 -0.675
C -0.062 -0.075 0.264
C 1.014 1.066 0.331
C 0.586 1.235 1.773
C -0.341 0.268 1.722
O 1.604 -1.763 0.909
C 0.515 -1.467 0.052
H -0.023 0.743 -2.393
H -1.717 0.439 -2.769
H -0.635 -0.908 -2.453
H -2.043 -0.492 -0.444
H -1.604 1.203 -0.451
H 0.798 1.917 -0.317
H 2.040 0.734 0.176
H 0.906 1.915 2.550
H 1.376 -1.450 1.788
H -1.049 -0.128 2.438
H -0.288 -2.205 0.177
H 0.903 -1.565 -0.961

Changing bonds at start, saddle and product (Å; atoms numbered as listed): C5–H17 1.09, 1.29, 2.80; C6–O7 1.44, 2.01, 2.93; O7–H17 2.59, 1.41, 0.96


CON[C@@]1([C@@H](O)S)C[C@H]1C → CON[C@@]1(C=O)C[C@H]1C.S (loss of hydrogen sulfide)

Start (Å)
C 1.928 0.507 2.087
O 0.570 0.658 1.716
N 0.226 -0.438 0.844
C -0.410 0.067 -0.336
C -1.817 0.602 -0.197
O -2.547 -0.367 0.531
S -1.956 2.261 0.534
C 0.470 0.668 -1.385
C -0.111 -0.699 -1.610
C 0.778 -1.912 -1.618
H 2.085 -0.430 2.620
H 2.154 1.346 2.742
H 2.576 0.535 1.210
H -0.480 -0.945 1.370
H -2.243 0.733 -1.196
H -3.299 0.078 0.929
H -1.080 2.047 1.523
H 0.077 1.511 -1.933
H 1.523 0.719 -1.149
H -0.949 -0.742 -2.295
H 0.214 -2.815 -1.386
H 1.230 -2.038 -2.601
H 1.571 -1.810 -0.883

Saddle point (Å), 44.8 kcal/mol above the start
C 1.881 0.374 2.110
O 0.541 0.494 1.673
N 0.248 -0.628 0.819
C -0.397 -0.112 -0.347
C -1.782 0.312 -0.241
O -2.499 -0.090 0.748
S -2.429 2.588 0.712
C 0.466 0.610 -1.354
C -0.026 -0.738 -1.714
C 0.894 -1.925 -1.754
H 2.029 -0.542 2.682
H 2.061 1.237 2.747
H 2.572 0.385 1.265
H -0.449 -1.145 1.349
H -2.250 0.732 -1.126
H -2.964 0.941 0.961
H -1.442 2.304 1.574
H 0.031 1.485 -1.813
H 1.500 0.699 -1.055
H -0.856 -0.770 -2.408
H 0.348 -2.851 -1.576
H 1.363 -1.991 -2.735
H 1.669 -1.836 -0.999

Product (Å), +5.4 kcal/mol from the start
C 1.644 0.378 2.149
O 0.317 0.382 1.657
N 0.156 -0.771 0.801
C -0.500 -0.335 -0.392
C -1.970 -0.168 -0.331
O -2.637 -0.502 0.621
S -1.781 3.085 0.875
C 0.268 0.569 -1.322
C 0.036 -0.839 -1.735
C 1.162 -1.834 -1.763
H 1.836 -0.513 2.748
H 1.734 1.265 2.771
H 2.365 0.420 1.331
H -0.516 -1.336 1.316
H -2.436 0.255 -1.239
H -2.832 2.397 1.333
H -0.924 2.131 1.264
H -0.286 1.367 -1.794
H 1.258 0.829 -0.977
H -0.735 -0.990 -2.480
H 0.795 -2.848 -1.615
H 1.672 -1.791 -2.725
H 1.881 -1.618 -0.976

Bond lengths, start to saddle to product (Å; atoms in order): C5–S7 1.82, 2.55, 3.48; O6–H16 0.96, 1.15, 2.99; S7–H16 2.59, 1.75, 1.34


CC12C=C(O1)PC[SiH2]2 → CC1=CC(=O)PC[SiH2]1 (ring opening)

Start (Å)
C -1.268 -0.895 -1.895
C -0.633 -0.238 -0.708
C -1.334 0.312 0.490
C -0.593 1.441 0.323
O -0.088 1.123 -0.950
P 0.746 2.121 1.340
C 1.722 0.511 1.158
Si 0.981 -0.888 0.114
H -0.541 -1.036 -2.693
H -1.661 -1.870 -1.607
H -2.090 -0.284 -2.266
H -1.853 -0.124 1.326
H 0.117 1.833 2.574
H 1.923 0.137 2.164
H 2.686 0.774 0.721
H 1.940 -1.301 -0.934
H 0.691 -2.075 0.951

Saddle point (Å), 17.1 kcal/mol above the start
C -1.438 -1.321 -1.511
C -0.702 -0.403 -0.595
C -1.321 0.413 0.422
C -0.509 1.522 0.271
O -0.023 1.393 -0.951
P 0.749 2.155 1.440
C 1.765 0.594 1.120
Si 1.171 -0.575 -0.247
H -0.884 -2.231 -1.736
H -2.418 -1.565 -1.101
H -1.606 -0.785 -2.447
H -2.070 0.128 1.143
H 0.093 1.711 2.613
H 1.843 0.041 2.057
H 2.774 0.916 0.853
H 1.995 -0.482 -1.467
H 1.326 -1.970 0.245

Product (Å), -47.9 kcal/mol from the start
C -1.340 -1.619 -1.277
C -0.576 -0.532 -0.573
C -1.196 0.622 -0.258
C -0.608 1.813 0.396
O -1.327 2.747 0.703
P 1.229 2.011 0.596
C 1.716 0.331 1.186
Si 1.204 -0.892 -0.123
H -1.363 -2.527 -0.672
H -2.364 -1.317 -1.488
H -0.858 -1.882 -2.220
H -2.249 0.759 -0.495
H 1.116 2.691 1.823
H 1.231 0.080 2.131
H 2.796 0.308 1.330
H 2.063 -0.768 -1.318
H 1.273 -2.285 0.365

Bond lengths, start to saddle to product (Å; atoms in order): C2–O5 1.49, 1.95, 3.60